Calculated reactions, lowest barriers found (gas phase, no zero-point energy; reactants and products apart)

Reactant: C=C=NOC1C=CCN1CC
Product: C=C(N=O)C1C=CN(CC)C1
Barrier: 29.2 ± 0.8 kcal/mol
Reaction energy: -9.0 ± 2.1 kcal/mol

Reactant: C=C=NOC1C=CCN1CC
Product: C=C=NO/C(CC=C)=N\CC
Barrier: 78.1 ± 0.8 kcal/mol
Reaction energy: 4.4 ± 0.8 kcal/mol

* * *

Reactant: CC(C)(F)CS.S=c1ocno1
Product: CC(C)(F)CSC1(S)OC=NO1
Barrier: 30.5 ± 0.9 kcal/mol
Reaction energy: -1.7 ± 0.9 kcal/mol

Reactant: CC(C)(F)CS.S=c1ocno1
Product: CC(C)(F)CS/C=N\O.O=C=S
Barrier: 52.6 ± 0.9 kcal/mol
Reaction energy: -21.0 ± 0.8 kcal/mol

Reactant: CC(C)(F)CS.S=c1ocno1
Product: C[C@](F)(CS)C[C@]1(S)OC=NO1
Barrier: 75.7 ± 0.9 kcal/mol
Reaction energy: -3.3 ± 0.8 kcal/mol

* * *

Reactant: COC(=N)CCC(C)=O
Product: COC1(N)CC=C(C)O1
Barrier: 39.8 ± 0.6 kcal/mol
Reaction energy: 8.2 ± 0.6 kcal/mol

Reactant: COC(=N)CCC(C)=O
Product: COC1=NC(C)(O)CC1
Barrier: 46.5 ± 0.6 kcal/mol
Reaction energy: -5.1 ± 0.6 kcal/mol

Reactant: COC(=N)CCC(C)=O
Product: CC(=O)CCC#N.CO
Barrier: 64.3 ± 0.6 kcal/mol
Reaction energy: 12.7 ± 0.6 kcal/mol

Reactant: COC(=N)CCC(C)=O
Product: C=C(O)CCC(=N)OC
Barrier: 69.5 ± 0.7 kcal/mol
Reaction energy: 11.9 ± 0.6 kcal/mol

Reactant: COC(=N)CCC(C)=O
Product: CC(=O)CC=C=N.CO
Barrier: 83.6 ± 0.6 kcal/mol
Reaction energy: 40.7 ± 0.6 kcal/mol